[1,3] hydrogen shift, calculated barrier (gas phase, electronic energies; closed-shell steps only; machine-learned potential)

(barrier; kJ/mol)
- C=C=C(O)N(CC)C(C)S → C=C=C(O)[NH+](CC)C(C)[S-]: 158 ± 3
- BOC(=O)C(C)=O → BOC(=O)C(=C)O: 298 ± 2
- C=C=C1C=C(Cl)C1CO → C=CC1=C(CO)C(Cl)=C1: 329 ± 3
- [BH3-]/[NH+]=C\CN → BNCCN: 111 ± 1
- CCC(=S)/C(N)=C/S → C/C=C(S)/C(N)=C/S: 263 ± 2
- CC/C(N)=C(/N)CBr → CC/C(N)=C(/[NH3+])[CH-]Br: 299 ± 2
- CCB(NC=O)OC → CCB(/N=C/O)OC: 207 ± 2
- CC(C)C(=O)C(=O)CP(F)S → CC(C)=C(O)C(=O)CP(F)S: 320 ± 3
- C=C(NC)C(C)F → C/N=C(/C)C(C)F: 276 ± 2
- CCC=C=C=O → C/C=C/C=C=O: 264 ± 1